Easiest reactions found, calculated (gas phase, electronic energies; products apart; machine-learned potential, ±3 kJ/mol)

reactant: C/N=C1\C\C1=N\C#N
product: C=C(C#[N+]C)N=C=[N-]
reaction energy: -38 kJ/mol
barrier: 45 kJ/mol

reactant: C=C=C/C(=N\C)C(=C)Br
product: C=C/C=C(\N=C)C(=C)Br
reaction energy: -66 kJ/mol
barrier: 108 kJ/mol

reactant: C=C=C/C(=N\C)C(=C)Br
product: C=C=CC1=C(Br)CN1C
reaction energy: 51 kJ/mol
barrier: 180 kJ/mol

reactant: C=C=C/C(=N\C)C(=C)Br
product: C=NC1(C(=C)Br)C=C1C
reaction energy: 63 kJ/mol
barrier: 213 kJ/mol

reactant: C=C=C/C(=N\C)C(=C)Br
product: C#C[C@H]1/C(=N\C)[C@]1(C)Br
reaction energy: 78 kJ/mol
barrier: 226 kJ/mol

reactant: C=C=C/C(=N\C)C(=C)Br
product: C=C=C/C(N=C)=C(/C)Br
reaction energy: -10 kJ/mol
barrier: 297 kJ/mol

reactant: C=C=C/C(=N\C)C(=C)Br
product: C#C/C=C(/NC)C(=C)Br
reaction energy: -6 kJ/mol
barrier: 356 kJ/mol

reactant: CC1=NC(C(N)N)C=C1
product: CC1=CCC(C(N)N)=N1
reaction energy: 4 kJ/mol
barrier: 136 kJ/mol

reactant: CC1=NC(C(N)N)C=C1
product: Cc1ccc(C(N)N)[nH]1
reaction energy: -53 kJ/mol
barrier: 168 kJ/mol

reactant: CC1=NC(C(N)N)C=C1
product: CC1=NC(C=N)C=C1.N
reaction energy: 71 kJ/mol
barrier: 242 kJ/mol